Isomers, calculated energies in kJ/mol (gas phase, electronic energies; best shapes found; machine-learned potential, ±3 kJ/mol)

| isomer | energy |
|---|---|
| C[C@@H]1CCC(=O)[C@@]1(C)S | 0 |
| C[C@@H]1CC[C@@]2(O)S[C@@]12C | 31 |
| C[C@@H]1CC=C(O)[C@@]1(C)S | 47 |
| CCC/C=C(/O)C(C)=S | 98 |

---

| isomer | energy |
|---|---|
| NC1(CBr)CCC(=S)CS1 | 0 |
| CSC(N)(/C=C/C=S)CBr | 88 |
| C=C(C=S)C(N)(CBr)SC | 105 |
| CSC[C@@](N)(Br)[C@@H]1CC1=S | 155 |
| CS[C@@](N)(CBr)[C@@H]1CC1=S | 170 |